Calculated reactions (electronic energies, gas phase; closed-shell steps only; from a machine-learned potential)

O=C1C(=S)C(=S)C1O
  O=C(C=[OH+])C([S-])=C=S   Ea = 98 ± 9 kJ/mol  (ring opening)
  O=C=C([S-])C(=S)C=[OH+]   Ea = 109 ± 9 kJ/mol  (ring opening)
  O=CC(=O)C(S)=C=S   Ea = 140 ± 9 kJ/mol
  O=C1C(=S)C(S)=C1O   Ea = 164 ± 9 kJ/mol
  O=C1C(=[OH+])C(=S)C1[S-]   Ea = 202 ± 9 kJ/mol  (hydrogen shift)
C[C@H]1O[C@H](C)C1O
  C/C=C\O.CC=O   Ea = 269 ± 1 kJ/mol  (retro-[2+2] cycloaddition)
  C/C=C/O.CC=O   Ea = 270 ± 1 kJ/mol  (retro-[2+2] cycloaddition)
  C=C[C@@H](O)[C@@H](C)O   Ea = 271 ± 1 kJ/mol
  C[C@H]1O[C@H]1[C@H](C)O   Ea = 315 ± 1 kJ/mol
  CC1=CC(C)O1.O   Ea = 338 ± 1 kJ/mol  (loss of water)
  CCOC(C)C=O   Ea = 340 ± 1 kJ/mol
  C[C@H]1[OH+][C@H](C)[C-]1O   Ea = 375 ± 1 kJ/mol  (hydrogen shift)
  C[C@H]1O[C@H](C)C1=O.[H][H]   Ea = 375 ± 1 kJ/mol  (loss of hydrogen)
C=CC(Cl)(OC)C(N)(S)S
  C=C[C@](Cl)(OC)[C@]([NH3+])([S-])S   Ea = 114 ± 3 kJ/mol  ([1,3] hydrogen shift)
  C=C[C@](Cl)(OC)[C@@]([NH3+])([S-])S   Ea = 129 ± 3 kJ/mol  ([1,3] hydrogen shift)
  C=CC(Cl)(OC)C(N)=S.S   Ea = 139 ± 3 kJ/mol  (loss of hydrogen sulfide)
  C=CC(Cl)(OC)C(=N)S.S   Ea = 195 ± 3 kJ/mol  (loss of hydrogen sulfide)
  C/C=C(/Cl)OC.N=C(S)S   Ea = 203 ± 3 kJ/mol
  C/C=C(\Cl)C(N)(S)S.C=O   Ea = 217 ± 3 kJ/mol  (loss of formaldehyde)
  C/C=C(\Cl)OC.N=C(S)S   Ea = 225 ± 3 kJ/mol
  C=CC(Cl)OC.NC(=S)S   Ea = 313 ± 3 kJ/mol
C/N=C(CO)/N=N/C(C)(O)S
  C/N=C(CO)/N=N/C(C)=S.O   Ea = 151 ± 3 kJ/mol  (loss of water)
C[C@H](O)O[C@@H](Br)CO
  CC=O.OCC(O)Br   Ea = 204 ± 2 kJ/mol  (loss of acetaldehyde)
  C[C@H](O)O[C@H](O)CBr   Ea = 228 ± 2 kJ/mol
  C=COC(Br)CO.O   Ea = 304 ± 2 kJ/mol  (loss of water)
  C=C(Br)OC(C)O.O   Ea = 318 ± 2 kJ/mol  (loss of water)
  C.O=COC(Br)CO   Ea = 387 ± 2 kJ/mol  (loss of methane)
  C=O.CC(O)OCBr   Ea = 448 ± 2 kJ/mol  (loss of formaldehyde)
CCCC(CC)NCC=O
  CCCC(CC)[NH2+]C[C-]=O   Ea = 250 ± 3 kJ/mol  ([1,3] hydrogen shift)